[R]CC(=O)F with formonitrile oxide: computed barriers for 10 substituents R (gas phase, electronic energies; reactants and products apart; lowest routes found; machine-learned potential, ±0.7 kcal/mol)

R = methylsulfinyl: C#[N+][O-].CS(=O)CC(=O)F → CS(=O)C=C=O.O/N=C\F

| R | barrier (kcal/mol) | reaction energy (kcal/mol) |
|---|---|---|
| H | 53 | +10 |
| 4-aminophenyl | 52 | +8 |
| 4-pyridyl | 53 | +5 |
| cyclopropyl | 54 | +10 |
| propynyl | 52 | +7 |
| mercapto | 52 | +7 |
| chloromethyl | 53 | +10 |
| dimethylphosphino | 49 | +4 |
| carboxy | 48 | +2 |
| methylsulfinyl | 50 | +6 |